Easiest reactions found, calculated (gas phase, no zero-point energy; machine-learned potential, ±0.7 kcal/mol)

reaction, barrier, reaction energy (kcal/mol)
CC1=C[C@H]2C[C@@H]1[C@@H]2[C@H](C)F>>C[C@H](F)[C@@H]1[C@H]2CC=C[C@@]12C,35.3,-18.4